Loss of hydrogen fluoride, calculated (gas phase, electronic energies; closed-shell steps only; machine-learned potential, ±0.6 kcal/mol)

(barrier; kcal/mol)
CC[C@@H](F)[C@@H](N)N=C=N → C/C=C/C(N)N=C=N.F: 61.9
N=NC1(F)C=COC1 → F.N=Nc1ccoc1: 53.2
C=C[C@@H](C)[C@@](C)(F)CC → C=CC(C)/C(C)=C\C.F: 60.1
CCN1CCC(C)(F)C1 → CCN1C=C(C)CC1.F: 63.9
CCCOC(C)(F)NN → CCCO/C(C)=N\N.F: 34.3
CC(C)/C(F)=C(/N)CF → C=C(N)C(F)=C(C)C.F: 63.7
C[C@@]1(F)N=CNP[C@@H]1O → CC1=NC=NPC1O.F: 51.4
N#C/C([O-])=C\F → F.N#CC#C[O-]: 75.9
FC(CBr)C1(Cl)NN1 → ClC1(/C=C/Br)NN1.F: 71.0
C[C@@H](CF)[C@@H](F)COCF → CC(/C=C/OCF)CF.F: 67.8